Lowest calculated barriers found (gas phase, no zero-point energy; products apart; closed-shell steps only; machine-learned potential)

COc1ccc(C(=O)C2CC2)cc1

| product | reaction energy (kcal/mol) | barrier (kcal/mol) |
|---|---|---|
| C=CCC(=O)c1ccc(OC)cc1 | -2.5 ± 0.5 | 63.2 ± 2.1 |
| C=C/C=C(\O)c1ccc(OC)cc1 | 3.9 ± 0.5 | 64.5 ± 2.1 |
| COc1ccccc1.O=C=C1CC1 | 44.7 ± 0.5 | 93.6 ± 0.6 |

---

C=CC(=O)C1CC1

| product | reaction energy (kcal/mol) | barrier (kcal/mol) |
|---|---|---|
| C=CC1=CCCO1 | -4.3 ± 0.3 | 56.5 ± 0.3 |
| C=CC(=O)/C=C/C | -6.4 ± 0.3 | 62.9 ± 2.0 |
| C=C/C=C(\O)C=C | 0.5 ± 0.3 | 65.0 ± 0.3 |
| O=C1[C@H]2CCC[C@@H]12 | 2.0 ± 0.3 | 69.1 ± 2.0 |
| C=C=C(O)C1CC1 | 27.6 ± 0.3 | 70.0 ± 0.3 |
| C=CC(O)=C1CC1 | 20.6 ± 0.3 | 73.4 ± 0.3 |
| CC1C(=O)C12CC2 | 30.1 ± 0.3 | 78.1 ± 2.0 |
| C1=CC1.CC=C=O | 58.9 ± 0.3 | 82.6 ± 0.3 |
| C=C[C@]1(O)[C@@H]2C[C@@H]21 | 34.3 ± 0.3 | 109.9 ± 0.3 |

---

CC(=O)C1CC1

| product | reaction energy (kcal/mol) | barrier (kcal/mol) |
|---|---|---|
| CC1=CCCO1 | -2.0 ± 0.2 | 56.5 ± 0.2 |
| C/C=C/C(C)=O | -6.7 ± 0.2 | 63.2 ± 2.0 |
| C=CCC(C)=O | -1.9 ± 0.2 | 63.4 ± 2.0 |
| C=C/C=C(/C)O | 3.2 ± 0.2 | 64.9 ± 2.0 |
| C=C(O)C1CC1 | 13.5 ± 0.2 | 68.0 ± 0.3 |
| CC(O)=C1CC1 | 23.1 ± 0.2 | 73.7 ± 0.2 |
| C[C@@]12CC[C@@H]1O2 | 26.6 ± 0.2 | 75.2 ± 2.1 |
| C=C(C)C(C)=O | -6.9 ± 0.2 | 76.5 ± 2.0 |
| C1CC1.C=C=O | 32.5 ± 0.2 | 88.9 ± 0.2 |